Lowest calculated barriers found (gas phase, electronic energies; ±2 kJ/mol)

**CC(=N)/C=C(/C)[SiH3]**
* CC1=CC(C)[SiH2]N1, activation energy 124 kJ/mol, energy change -124 kJ/mol